Hydrogen shift, calculated reaction energy and barrier (electronic energies, gas phase; closed-shell steps only; machine-learned potential, ±3 kJ/mol)

(reaction energy, barrier; kJ/mol)
ClCCC1=C(Cl)CCN1>>ClCCC1=[NH+][CH-]CC1Cl  115  252
CC1=NSCN1>>CC1=N[SH+]C[N-]1  128  227
CC(O)(F)C1=NC[OH+][BH2-]1>>CC(O)(F)C1=[NH+]CO[BH2-]1  -34  244
CCC1CC(=O)ON1>>CCC1C=C([O-])O[NH2+]1  184  267
C[BH-]1CN(C)C(C)=[N+]1N>>C[BH-]1C=[N+](C)C(C)N1N  104  379
Cc1ccnnc1N>>Cc1ccn[nH]c1=N  26  195
C=C[C@H]1CN[C@@H](O)C1>>C=C[C@@H]1[CH-][C@H](O)[NH2+]C1  292  330
CC1=CCCNC1(C)CO>>CC1=C[CH-]C[NH2+]C1(C)CO  206  295
C/N=C1/N/C(=C(/N)O)C1C>>C[N-]C1=C(C)/C(=C(\N)O)[NH2+]1  155  371
O=C1NCC(Cl)CN1>>O=C1NC[C-](Cl)C[NH2+]1  313  322